Calculated start, saddle point and product (gas phase, electronic energies; from a machine-learned potential, ±3 kJ/mol)

COC#C/C(=N/CO)C(C)S → CO[C][C@@H]1S[C@@H](C)/C1=N\CO

22
reactant, positions in Å
C -0.6 -4.2 -0.3
O -1.3 -3.1 -0.7
C -0.7 -2.0 -0.5
C -0.2 -0.9 -0.3
C 0.4 0.4 -0.0
N 1.6 0.4 0.5
C 2.2 1.7 0.7
O 1.6 2.4 1.7
C -0.4 1.6 -0.4
C -1.8 1.5 0.2
S -0.7 1.6 -2.2
H -1.2 -5.1 -0.6
H -0.5 -4.2 0.8
H 0.4 -4.2 -0.8
H 2.1 2.4 -0.2
H 3.3 1.6 0.9
H 1.7 1.9 2.5
H 0.1 2.5 -0.2
H -2.3 0.6 -0.1
H -2.3 2.4 -0.1
H -1.7 1.5 1.3
H 0.6 1.6 -2.6

22
transition state, 166 kJ/mol above the reactant
C -0.2 -4.2 -1.2
O -0.2 -2.8 -1.6
C -0.1 -1.9 -0.7
C -0.4 -0.6 -0.7
C 0.3 0.5 0.0
N 1.4 0.3 0.7
C 2.0 1.4 1.2
O 1.2 2.2 2.1
C -0.3 1.8 -0.4
C -1.6 2.1 0.4
S -0.7 1.4 -2.2
H -1.1 -4.7 -1.6
H -0.2 -4.2 -0.1
H 0.7 -4.6 -1.6
H 2.4 2.1 0.4
H 2.9 1.1 1.8
H 1.0 1.6 2.9
H 0.4 2.6 -0.4
H -2.3 1.3 0.4
H -2.1 3.0 -0.1
H -1.3 2.4 1.4
H -1.4 -0.4 -1.1

22
product, 64 kJ/mol relative to the reactant
C 0.5 -3.6 -2.3
O -0.1 -2.4 -1.9
C -0.0 -2.1 -0.6
C -0.7 -0.8 -0.4
C -0.0 0.3 0.4
N 0.5 0.1 1.5
C 1.2 1.2 2.1
O 0.4 1.7 3.2
C -0.2 1.5 -0.5
C -1.1 2.6 0.0
S -1.0 0.4 -1.8
H -0.2 -4.2 -2.8
H 0.9 -4.1 -1.4
H 1.3 -3.4 -3.0
H 1.3 2.1 1.4
H 2.2 0.9 2.5
H 0.2 1.0 3.7
H 0.8 1.9 -0.9
H -2.0 2.1 0.4
H -1.3 3.3 -0.8
H -0.6 3.1 0.8
H -1.7 -1.1 0.0

Changing bonds at start, saddle and product (Å; atoms numbered as listed): S11-H22 1.34, 2.17, 2.49; C4-S11 3.23, 2.48, 1.85; C4-H22 3.54, 1.11, 1.10